Isomers, calculated energies in kcal/mol (gas phase, electronic energies; best shapes found; machine-learned potential, ±0.5 kcal/mol)

CCC(=O)NC=N  0.0
CCC(=O)/N=C/N  0.8
CC/C(O)=N\C=N  12.1
C/C=C(\O)NC=N  16.5

N=C1C=CCC1=O  0.0
C=CCC(=O)C#N  12.3
N#CC1C=CCO1  13.2
C=CCN=C=C=O  59.0